Loss of methanol, calculated barrier and reaction energy (electronic energies, gas phase; products apart; closed-shell steps only)

(barrier, reaction energy; kJ/mol)
C=C=N/C=C/COC | C=C=CN=C=C.CO | 327 ± 2 | 125 ± 2
CO[C@]1(S)/C(=C/N)C[C@]1(N)S | CO.N/C=C1\CC(N)(S)C1=S | 188 ± 3 | 22 ± 3
COC(O)(CO)SC | CO.CS/C(O)=C/O | 300 ± 2 | 82 ± 2
CO[C@H]1CC[C@@H](N(C)C)O1 | CN(C)C1CC[C]O1.CO | 295 ± 3 | 265 ± 3
COC(CPN)NS | CO.NPC/C=N\S | 237 ± 2 | 53 ± 2
COC1CCNCC1 | C1CN2CCC12.CO | 372 ± 9 | 197 ± 2
COC(CPN)NS | CO.NPC/C=N/S | 239 ± 2 | 52 ± 2
COC1([SiH3])CC=CC1 | CO.[SiH3]C1=CC=CC1 | 261 ± 2 | 21 ± 2
CC[C@](O)(SC)[C@H](C)F | CCC(=S)C(C)F.CO | 350 ± 3 | 109 ± 3
CCN(O)C(S)(Br)OC | CCN(O)C(=S)Br.CO | 192 ± 3 | 16 ± 3